Calculated reaction path (gas phase, electronic energies; ±2 kJ/mol)

C/C=C(\N)CC=N → C#N.C=C(N)CC (loss of hydrogen cyanide)

17
reactant, positions in Å
C -1.362 1.601 1.292
C -0.998 0.863 0.039
C 0.180 0.258 -0.160
N 1.183 0.200 0.820
C 0.485 -0.505 -1.412
C 0.541 -2.007 -1.242
N 0.326 -2.678 -0.187
H -0.892 1.156 2.171
H -1.062 2.651 1.252
H -2.436 1.580 1.457
H -1.724 0.819 -0.760
H 2.107 0.038 0.455
H 1.180 0.967 1.473
H 1.441 -0.178 -1.836
H -0.270 -0.279 -2.168
H 0.788 -2.561 -2.147
H 0.118 -2.051 0.592

17
transition state, 160 kJ/mol above the reactant
C -1.242 0.958 1.512
C -0.931 0.317 0.177
C 0.386 0.443 -0.369
N 1.421 0.800 0.436
C 0.634 -0.332 -1.536
C 0.337 -1.994 -1.042
N -0.487 -2.330 -0.211
H -0.586 0.577 2.295
H -1.143 2.045 1.480
H -2.262 0.729 1.812
H -1.699 0.470 -0.578
H 2.342 0.879 0.046
H 1.238 1.334 1.264
H 1.646 -0.297 -1.931
H -0.110 -0.218 -2.315
H 0.996 -2.607 -1.650
H -0.932 -0.904 0.246

17
product, +14 kJ/mol relative to the reactant
C -1.119 1.593 1.006
C -1.007 0.392 0.068
C 0.352 0.251 -0.552
N 1.369 -0.119 0.354
C 0.576 0.379 -1.863
C 0.347 -3.148 0.181
N -0.212 -4.156 0.123
H -0.429 1.523 1.847
H -0.906 2.517 0.472
H -2.123 1.660 1.420
H -1.740 0.483 -0.732
H 2.296 0.056 -0.003
H 1.267 0.308 1.262
H 1.567 0.276 -2.282
H -0.241 0.579 -2.537
H 0.853 -2.199 0.254
H -1.243 -0.524 0.617

Changing bonds at start, saddle and product (Å; atoms numbered as listed): C5–C6 1.51, 1.76, 4.08; N7–H17 1.02, 1.56, 3.81; C2–H17 3.17, 1.22, 1.09